Computed reactions and their energies (electronic energies, gas phase; products apart; closed-shell steps only; from a machine-learned potential, ±0.7 kcal/mol)

{
  "reactant": "CC(=O)NCC(CO)C(F)F",
  "reactions_kcal_mol": [
    {
      "product": "C/C(O)=N\\CC(CO)C(F)F",
      "reaction_energy": 13,
      "type": "[1,3] hydrogen shift"
    },
    {
      "product": "C=C(CO)C(F)F.CC(=N)O",
      "reaction_energy": 33
    },
    {
      "product": "C=C(CO)C(F)F.CC(N)=O",
      "reaction_energy": 22
    },
    {
      "product": "C.O=C=NCC(CO)C(F)F",
      "reaction_energy": 18,
      "type": "loss of methane"
    },
    {
      "product": "CC(=O)N/C=C/C(F)F.CO",
      "reaction_energy": 26,
      "type": "loss of methanol"
    },
    {
      "product": "C=O.CC(=O)NCCC(F)F",
      "reaction_energy": 20,
      "type": "loss of formaldehyde"
    }
  ]
}

* * *

{
  "reactant": "CN(C)C(CO)C[N+](=O)[O-]",
  "reactions_kcal_mol": [
    {
      "product": "C=[N+]([O-])O.CN(C)/C=C/O",
      "reaction_energy": 35
    },
    {
      "product": "C=C(CO)N(C)C.O=NO",
      "reaction_energy": 13
    },
    {
      "product": "CN(C)C(CO)CON=O",
      "reaction_energy": 2,
      "type": "[1,2] shift of a group"
    },
    {
      "product": "CN(C)C(/C=[N+](/[O-])O)CO",
      "reaction_energy": 11,
      "type": "[1,3] hydrogen shift"
    },
    {
      "product": "CN(C)C1C=[N+]([O-])OC1.O",
      "reaction_energy": 15,
      "type": "loss of water"
    }
  ]
}

* * *

{
  "reactant": "C#CCC(CO)CC#N",
  "reactions_kcal_mol": [
    {
      "product": "C=C=C.N#C/C=C/CO",
      "reaction_energy": 26
    },
    {
      "product": "C=C1CC(CC#N)CO1",
      "reaction_energy": -25
    },
    {
      "product": "C#CCC1COC(=N)C1",
      "reaction_energy": -3
    },
    {
      "product": "C#C[C@H]1C(=N)C[C@H]1CO",
      "reaction_energy": 22
    },
    {
      "product": "C#CCC(C=C=N)CO",
      "reaction_energy": 28
    }
  ]
}

* * *

{
  "reactant": "CC(CO)CCC#N",
  "reactions_kcal_mol": [
    {
      "product": "C=C(C)CCC#N.O",
      "reaction_energy": 11,
      "type": "loss of water"
    },
    {
      "product": "CC1CC[C]NOC1",
      "reaction_energy": 73
    },
    {
      "product": "CC(CO)CC=C=N",
      "reaction_energy": 28
    },
    {
      "product": "C=O.CCCCC#N",
      "reaction_energy": 20,
      "type": "loss of formaldehyde"
    }
  ]
}

* * *

{
  "reactant": "OCCC(CO)CC(F)(F)F",
  "reactions_kcal_mol": [
    {
      "product": "C=CC(CO)CC(F)(F)F.O",
      "reaction_energy": 14,
      "type": "loss of water"
    },
    {
      "product": "C=C(CCO)CC(F)(F)F.O",
      "reaction_energy": 13,
      "type": "loss of water"
    },
    {
      "product": "F.OCCC(C=C(F)F)CO",
      "reaction_energy": 33,
      "type": "loss of hydrogen fluoride"
    },
    {
      "product": "CO.OCC/C=C\\C(F)(F)F",
      "reaction_energy": 31,
      "type": "loss of methanol"
    },
    {
      "product": "C=O.CC(CO)CC(F)(F)F",
      "reaction_energy": 19,
      "type": "loss of formaldehyde"
    },
    {
      "product": "C=O.OCCCCC(F)(F)F",
      "reaction_energy": 20,
      "type": "loss of formaldehyde"
    },
    {
      "product": "O.OCC1(CC(F)(F)F)CC1",
      "reaction_energy": 17,
      "type": "loss of water"
    },
    {
      "product": "OCCC(O)CCC(F)(F)F",
      "reaction_energy": -1
    }
  ]
}

* * *

{
  "reactant": "OCC(F)CC(F)(F)F",
  "reactions_kcal_mol": [
    {
      "product": "F.OC/C=C/C(F)(F)F",
      "reaction_energy": 17,
      "type": "loss of hydrogen fluoride"
    },
    {
      "product": "F.O/C=C\\CC(F)(F)F",
      "reaction_energy": 10,
      "type": "loss of hydrogen fluoride"
    },
    {
      "product": "F.O/C=C/CC(F)(F)F",
      "reaction_energy": 10,
      "type": "loss of hydrogen fluoride"
    },
    {
      "product": "F.OCC(F)C=C(F)F",
      "reaction_energy": 31,
      "type": "loss of hydrogen fluoride"
    },
    {
      "product": "C=C(F)CC(F)(F)F.O",
      "reaction_energy": 12,
      "type": "loss of water"
    },
    {
      "product": "F[C@H]1C[C@@H]1C(F)(F)F.O",
      "reaction_energy": 23,
      "type": "loss of water"
    },
    {
      "product": "O=CC(F)CC(F)(F)F.[H][H]",
      "reaction_energy": 29,
      "type": "loss of hydrogen"
    },
    {
      "product": "OC(F)CCC(F)(F)F",
      "reaction_energy": -10
    }
  ]
}